Calculated barriers (gas phase, electronic energies; relative to separate molecules; closed-shell steps only)

reactant: CN1C=C1N=O.OC(=S)C1C=C1
product: CN1CC1=[N+]=O.O=C([S-])C1C=C1
barrier: 22.5 ± 2.2 kcal/mol

reactant: COC1NCC=C1C#CN
product: C=O.NC#CC1=CNCC1
barrier: 47.3 ± 0.7 kcal/mol

reactant: COC1NCC=C1C#CN
product: CO.NC#Cc1cc[nH]c1
barrier: 53.7 ± 0.7 kcal/mol

reactant: COC1NCC=C1C#CN
product: COC1NCC=C1C=C=N
barrier: 71.3 ± 0.7 kcal/mol

reactant: COC1NCC=C1C#CN
product: CO/C=N/C/C=C/C#CN
barrier: 79.2 ± 0.8 kcal/mol

reactant: COC1NCC=C1C#CN
product: CO[C@H]1N2CC[C@@]12C#CN
barrier: 89.9 ± 0.7 kcal/mol

reactant: C/C=C(/C)C(C)(N)[SiH2]C1=CC1
product: CC[C@]1(C)C2(C=C2)[SiH2][C@]1(C)N
barrier: 56.9 ± 0.8 kcal/mol

reactant: C/C=C(/C)C(C)(N)[SiH2]C1=CC1
product: CC/C(C)=C(/C)N[SiH2]C1=CC1
barrier: 62.6 ± 0.8 kcal/mol

reactant: C/C=C(/C)C(C)(N)[SiH2]C1=CC1
product: C.C=C/C(C)=C(/N)[SiH2]C1=CC1
barrier: 69.4 ± 0.8 kcal/mol

reactant: C=C(C)[C@]1(C(=O)O)O[C@H]1C
product: CC(C)=C1OC1C.O=C=O
barrier: 45.3 ± 0.4 kcal/mol

reactant: C=C(C)[C@]1(C(=O)O)O[C@H]1C
product: C=CC(O)(C(=C)C)C(=O)O
barrier: 63.7 ± 0.4 kcal/mol

reactant: C=C(C)[C@]1(C(=O)O)O[C@H]1C
product: C=C(C)[C@@H]1O[C@H]1C.O=C=O
barrier: 74.1 ± 0.4 kcal/mol

reactant: C=C(C)[C@]1(C(=O)O)O[C@H]1C
product: C[C@H]1COC(=O)[C@]12O[C@H]2C
barrier: 76.5 ± 0.4 kcal/mol

reactant: C=C(C)[C@]1(C(=O)O)O[C@H]1C
product: C=C=C.CC1OC1=C(O)O
barrier: 93.3 ± 0.4 kcal/mol

reactant: C=C(CC=N)/C(C)=N\C=N/N
product: C=C(CC=N)C(C)/N=C\N=N
barrier: 43.8 ± 0.8 kcal/mol

reactant: C=C(CC=N)/C(C)=N\C=N/N
product: C/C(CC=N)=C(/C)N=C=NN
barrier: 45.5 ± 0.8 kcal/mol

reactant: C=C(CC=N)/C(C)=N\C=N/N
product: CC1=C(CC=N)CN(N)C=N1
barrier: 49.8 ± 0.8 kcal/mol

reactant: C=C(CC=N)/C(C)=N\C=N/N
product: C=C=C(C)/N=C\N(N)CC=N
barrier: 89.2 ± 2.1 kcal/mol

reactant: C=C(CC=N)/C(C)=N\C=N/N
product: C#N.C=C(C)/C(C)=N\C=N/N
barrier: 100.8 ± 0.8 kcal/mol

reactant: COC1(S)NO1.S=CN=S
product: COC1(SSNC=S)NO1
barrier: 10.2 ± 2.1 kcal/mol

reactant: COC1(S)NO1.S=CN=S
product: S/C=N\SCOC1(S)NO1
barrier: 23.2 ± 2.1 kcal/mol

reactant: C=C1C[C@](C)(N)[C@]1(O)CC
product: C=C(C)C(O)(CC)C(C)=N
barrier: 42.7 ± 0.7 kcal/mol

reactant: C=C1C[C@](C)(N)[C@]1(O)CC
product: C=C1CC(C)(N)C1=O.CC
barrier: 88.2 ± 0.7 kcal/mol

reactant: C[SiH2]C(C)C=O
product: C/C=C/O[SiH2]C
barrier: 29.5 ± 0.5 kcal/mol

reactant: C[SiH2]C(C)C=O
product: CC=C=O.C[SiH3]
barrier: 62.0 ± 0.4 kcal/mol

reactant: C[SiH2]C(C)C=O
product: C[SiH2]/C(C)=C\O
barrier: 62.5 ± 0.4 kcal/mol

reactant: C[SiH2]C(C)C=O
product: C/C=[SiH]/C.C=O
barrier: 66.0 ± 0.5 kcal/mol

reactant: C[SiH2]C(C)C=O
product: [CH]O[SiH](C)CC
barrier: 91.7 ± 0.4 kcal/mol

reactant: CCC(C)(Cl)ON(C)COC
product: C=C(CC)ON(C)COC.Cl
barrier: 38.4 ± 0.8 kcal/mol

reactant: CCC(C)(Cl)ON(C)COC
product: C=NCOC.CCC(C)(O)Cl
barrier: 57.0 ± 0.8 kcal/mol

reactant: CCC(C)(Cl)ON(C)COC
product: C/N=C/OC.CCC(C)(O)Cl
barrier: 57.6 ± 0.8 kcal/mol

reactant: C=C[C@]12CN[C@](C)(C=N1)CN2
product: C=CC1=NC=C(C)NC1.C=N
barrier: 47.2 ± 0.8 kcal/mol

reactant: C=C[C@]12CN[C@](C)(C=N1)CN2
product: C=CC1=NCC(C)(NC)C=N1
barrier: 53.6 ± 2.2 kcal/mol

reactant: C=C[C@]12CN[C@](C)(C=N1)CN2
product: C=CC1=NCC(C)(N=C)CN1
barrier: 63.5 ± 0.8 kcal/mol

reactant: C=C[C@]12CN[C@](C)(C=N1)CN2
product: C=CC1=NCC(C)(C=N)NC1
barrier: 65.7 ± 0.8 kcal/mol

reactant: C=C[C@]12CN[C@](C)(C=N1)CN2
product: C=[C-][C@]12CN[C@](C)(C=N1)C[NH2+]2
barrier: 76.2 ± 0.8 kcal/mol

reactant: C=C[C@]12CN[C@](C)(C=N1)CN2
product: C=CC1(NC)CN=C(C)C=N1
barrier: 105.8 ± 0.8 kcal/mol

reactant: C/C(=C/OCC[SiH3])N(C)CF
product: C=C[SiH3].CC(C=O)N(C)CF
barrier: 44.6 ± 0.8 kcal/mol

reactant: CCC1COC(=S)C(Br)=N1
product: C=C(CC)/N=C(/Br)C(=O)S
barrier: 61.9 ± 0.7 kcal/mol

reactant: CCC1COC(=S)C(Br)=N1
product: CCC1=NC(Br)=C(S)OC1
barrier: 64.4 ± 0.7 kcal/mol

reactant: CCC1COC(=S)C(Br)=N1
product: C=O.CC/C=N/C(Br)=C=S
barrier: 68.4 ± 0.7 kcal/mol

reactant: CCC1COC(=S)C(Br)=N1
product: CCC1C=[O+]C([S-])=C(Br)N1
barrier: 69.8 ± 0.7 kcal/mol

reactant: CCC1COC(=S)C(Br)=N1
product: C[C@H]1[C@@H]2CO[C@@]1(S)C(Br)=N2
barrier: 73.2 ± 0.7 kcal/mol

reactant: CCC1COC(=S)C(Br)=N1
product: CC/C(CO)=N/C(Br)=C=S
barrier: 73.3 ± 0.7 kcal/mol

reactant: CCC1COC(=S)C(Br)=N1
product: CCC(C=O)/N=C(/Br)C=S
barrier: 75.5 ± 0.8 kcal/mol